Computed activation energies (gas phase, electronic energies; closed-shell steps only)

Start: COC(=S)[C@H]1COC[C@H]1C
→ C=O.C[C@@H]1COC[C@@H]1[C]S: barrier 366 ± 3 kJ/mol

Start: C=C(/C=C/Cl)NN
→ NNC1=CC(Cl)C1: barrier 159 ± 2 kJ/mol
→ CC(/C=C/Cl)=N/N: barrier 239 ± 2 kJ/mol
→ C=C1NNC1CCl: barrier 321 ± 2 kJ/mol
→ C#CC(=C)NN.Cl: barrier 332 ± 2 kJ/mol

Start: C/C=C(\N)C(C)(F)C(C)=O
→ C[C@H]1C(=N)[C@@](C)(F)[C@@]1(C)O: barrier 228 ± 3 kJ/mol
→ C=C([O-])C(C)(F)C(=[NH2+])CC: barrier 231 ± 3 kJ/mol
→ C=C(C(C)=O)/C(N)=C/C.F: barrier 236 ± 3 kJ/mol
→ C/C(O)=C(/C)F.CC#CN: barrier 326 ± 3 kJ/mol
→ C[C@H]1O[C@H](C)[C@@](C)(F)C1=N: barrier 356 ± 9 kJ/mol

Start: C=C1CC(=C)C(=C)N(C)O1
→ C=C1CC(=O)CC/C1=N\C: barrier 108 ± 3 kJ/mol
→ C=NC(=C)C(=C)CC(=C)O: barrier 224 ± 3 kJ/mol
→ C=C=CC(=C)C(=C)N(C)O: barrier 335 ± 3 kJ/mol